Computed reactions and their energies (electronic energies, gas phase; products apart; closed-shell steps only; machine-learned potential, ±0.6 kcal/mol)

Start: C/C(NO)=C(/P)CN
1. CC(=N)C(=P)CN.O; energy change -28.9 kcal/mol  (loss of water)
2. C=C(P)/C(C)=N/O.N; energy change -1.1 kcal/mol  (loss of ammonia)
3. C[C@@]1([C@H](P)CN)NO1; energy change 4.5 kcal/mol